Easiest reactions found, calculated (gas phase, electronic energies; relative to separate molecules; products apart, ions in contact; closed-shell steps only; from a machine-learned potential)

**CC([NH3+])c1ccco1**
- C.[NH2+]=Cc1ccco1: Ea = 3.36 ± 0.02 eV, energy change 0.31 ± 0.02 eV
- CC([NH3+])C=C=CC=O: Ea = 3.97 ± 0.02 eV, energy change 1.16 ± 0.02 eV
- CC=[NH2+].c1ccoc1: Ea = 4.42 ± 0.02 eV, energy change 0.54 ± 0.02 eV

* * *

**FC(F)CCl.NN**
- N[NH2+]CC(F)F.[Cl-]: Ea = 2.37 ± 0.02 eV, energy change -0.55 ± 0.02 eV
- NNC(F)(F)CCl.[H][H]: Ea = 4.04 ± 0.09 eV, energy change 0.19 ± 0.02 eV

* * *

**C[C@@]1(O)[C@H](Cl)[C@@H]1O**
- C/C(O)=C/C=[OH+].[Cl-]: Ea = 1.20 ± 0.02 eV, energy change -0.79 ± 0.02 eV
- C/C(O)=C/C=O.Cl: Ea = 1.25 ± 0.02 eV, energy change -0.90 ± 0.02 eV
- C/C(O)=C(/O)CCl: Ea = 2.69 ± 0.02 eV, energy change -0.81 ± 0.02 eV
- C[C@@H]1C(=O)[C@H]1O.Cl: Ea = 3.21 ± 0.02 eV, energy change 0.98 ± 0.02 eV
- C=C1[C@@H](O)[C@H]1Cl.O: Ea = 3.46 ± 0.02 eV, energy change 1.19 ± 0.02 eV

* * *

**C=[N+](C)[O-].CC(=O)CCCl**
- C=[N+]([O-])CC(C)(O)CCCl: Ea = 1.20 ± 0.03 eV, energy change -0.52 ± 0.03 eV

* * *

**C=CO.CCl**
- C=COC.Cl: Ea = 2.61 ± 0.02 eV, energy change 0.14 ± 0.02 eV
- CC(O)CCl: Ea = 2.84 ± 0.09 eV, energy change -1.12 ± 0.02 eV
- CCC=O.Cl: Ea = 2.95 ± 0.02 eV, energy change -0.69 ± 0.02 eV

* * *

**C=COC.NCCCl**
- COCCNCCCl: Ea = 2.58 ± 0.02 eV, energy change -0.59 ± 0.02 eV
- CO[C@@H](C)[C@@H](Cl)CN: Ea = 3.56 ± 0.02 eV, energy change -1.00 ± 0.02 eV
- CO[C@@H](C)[C@H](N)CCl: Ea = 3.86 ± 0.03 eV, energy change -1.02 ± 0.02 eV
- CO[C@@H](C)[C@@H](N)CCl: Ea = 3.87 ± 0.03 eV, energy change -1.06 ± 0.02 eV
- C=CC(N)CCl.CO: Ea = 4.00 ± 0.02 eV, energy change -0.21 ± 0.02 eV

* * *

**CC(=C=S)C(C)(C)N**
- CC(=S)/C(C)=C(\C)N: Ea = 2.58 ± 0.02 eV, energy change -0.48 ± 0.02 eV
- CC1=C(S)CC1(C)N: Ea = 2.98 ± 0.03 eV, energy change 0.09 ± 0.02 eV
- C.CC(=N)C(C)=C=S: Ea = 4.31 ± 0.02 eV, energy change 0.40 ± 0.02 eV

* * *

**C=CC=C.FC(F)(F)CCl**
- C/C=C\CC(Cl)C(F)(F)F: Ea = 2.27 ± 0.09 eV, energy change -1.02 ± 0.03 eV
- C=CCCC(Cl)C(F)(F)F: Ea = 3.50 ± 0.03 eV, energy change -1.01 ± 0.03 eV
- C=C[C@@H](C)[C@@H](Cl)C(F)(F)F: Ea = 3.66 ± 0.03 eV, energy change -0.94 ± 0.03 eV